Computed barriers for different R in [R]C=CC(=O)OC with acetaldehyde enolate (substitution at carbon) (electronic energies, gas phase; relative to the pair in contact; products in contact; closed-shell steps only; lowest routes found)

R = cyanomethyl: C=C[O-].COC(=O)/C=C/CC#N → C=COC.N#CC/C=C/C(=O)[O-]

| R | barrier (kJ/mol) | reaction energy (kJ/mol) |
|---|---|---|
| trifluoromethyl | 240 ± 4 | -69 ± 4 |
| cyanomethyl | 255 ± 4 | -34 ± 4 |
| methyl | 242 ± 2 | -54 ± 2 |
| 2-hydroxyethyl | 76 ± 2 | -50 ± 2 |
| aminomethyl | 261 ± 3 | -40 ± 3 |